Easiest reactions found, calculated (gas phase, no zero-point energy; products apart; closed-shell steps only; from a machine-learned potential)

C=C=C(C=C)C(C=C)NC
- C=CC#CCC/C=C/NC: reaction energy -6.4 ± 0.7 kcal/mol, barrier 38.5 ± 0.7 kcal/mol

C[C@@H]1OCC[C@@](C)(F)O1
- C=C1CCOC(C)O1.F: reaction energy +24.1 ± 0.6 kcal/mol, barrier 56.7 ± 0.6 kcal/mol
- CC1=CCOC(C)O1.F: reaction energy +19.8 ± 0.7 kcal/mol, barrier 59.2 ± 0.6 kcal/mol
- C=COC(C)(F)CCO: reaction energy +23.1 ± 0.7 kcal/mol, barrier 73.1 ± 0.6 kcal/mol
- C=C(F)CCOC(C)O: reaction energy +23.9 ± 0.7 kcal/mol, barrier 76.7 ± 0.7 kcal/mol
- C=C[C@@](C)(F)O[C@H](C)O: reaction energy +15.7 ± 0.7 kcal/mol, barrier 82.8 ± 0.6 kcal/mol
- C/C(F)=C/COC(C)O: reaction energy +22.7 ± 0.7 kcal/mol, barrier 87.2 ± 0.6 kcal/mol
- C/C(F)=C\COC(C)O: reaction energy +24.4 ± 0.7 kcal/mol, barrier 89.2 ± 0.6 kcal/mol

C#CC[C@@H](C=C)[C@@H](C)N
- C#CC/C=C/C.CC=N: reaction energy +17.4 ± 0.6 kcal/mol, barrier 50.5 ± 0.6 kcal/mol
- C#CC/C=C\C.C=CN: reaction energy +22.1 ± 0.6 kcal/mol, barrier 63.1 ± 0.7 kcal/mol
- C[C@@H]1C=C=C[C@@H]1[C@@H](C)N: reaction energy +30.7 ± 2.1 kcal/mol, barrier 78.6 ± 2.1 kcal/mol

CN1CN[C@@](C)(F)[C@]1(C)F
- C=C1N(C)CNC1(C)F.F: reaction energy +17.8 ± 0.7 kcal/mol, barrier 36.7 ± 0.7 kcal/mol
- CC1=NCN(C)C1(C)F.F: reaction energy +10.8 ± 0.7 kcal/mol, barrier 40.3 ± 0.7 kcal/mol
- C=N[C@@](C)(F)[C@](C)(F)NC: reaction energy +11.8 ± 0.7 kcal/mol, barrier 61.1 ± 0.7 kcal/mol

CC(=C=N)C(C)CS
- C/C=C(/C)C=N.C=S: reaction energy +18.4 ± 0.6 kcal/mol, barrier 39.6 ± 0.6 kcal/mol
- C[C@@H]1C(=N)SC[C@@H]1C: reaction energy -32.2 ± 0.6 kcal/mol, barrier 42.3 ± 0.6 kcal/mol
- CC1=C(N)SCC1C: reaction energy -26.0 ± 0.6 kcal/mol, barrier 44.7 ± 0.6 kcal/mol
- C[C@@H]1[C@H](S)[C@]1(C)C=N: reaction energy -0.4 ± 0.6 kcal/mol, barrier 55.8 ± 2.1 kcal/mol
- C[C@H](C#N)[C@@H](C)CS: reaction energy -26.0 ± 0.6 kcal/mol, barrier 56.9 ± 0.6 kcal/mol
- C=CCS.CC#CN: reaction energy +37.3 ± 0.6 kcal/mol, barrier 63.6 ± 0.6 kcal/mol
- C=S.CCC(C)=C=N: reaction energy +28.1 ± 0.6 kcal/mol, barrier 80.1 ± 0.6 kcal/mol

CO[C@@H]1CC[C@@]1(F)Br
- COC(Br)C1(F)CC1: reaction energy +4.6 ± 0.6 kcal/mol, barrier 54.5 ± 0.6 kcal/mol
- Br.COC1CC=C1F: reaction energy +26.0 ± 0.6 kcal/mol, barrier 56.2 ± 0.6 kcal/mol
- Br.COC1=C(F)CC1: reaction energy +21.8 ± 0.6 kcal/mol, barrier 56.7 ± 0.6 kcal/mol
- COC1CC=C1Br.F: reaction energy +18.7 ± 0.6 kcal/mol, barrier 69.8 ± 0.6 kcal/mol